Lowest calculated barriers found (gas phase, electronic energies; products in contact; closed-shell steps only; from a machine-learned potential, ±0.019 eV)

**C[NH2+]C(C)(C)C**
* C=C(C)C.C[NH3+], Ea = 2.03 eV, ΔE 0.85 eV
* C[NH2+]CC(C)C, Ea = 2.54 eV, ΔE 0.21 eV
* C.C[NH+]=C(C)C, Ea = 3.39 eV, ΔE 0.40 eV  (loss of methane)
* C=[NH+]C(C)(C)C.[H][H], Ea = 4.04 eV, ΔE 1.57 eV  (loss of hydrogen)

---

**C=C1C=NSC1=O**
* C1=NSC2=C1CO2, Ea = 2.68 eV, ΔE 1.65 eV  (ring closure (ring of 4))
* C=C1[C]NSC1=O, Ea = 3.37 eV, ΔE 1.59 eV  ([1,2] hydrogen shift)
* [C-]#[N+]SC(=O)C=C, Ea = 4.15 eV, ΔE 1.43 eV